Calculated reactions, lowest barriers found (electronic energies, gas phase; reactants and products apart; closed-shell steps only; from a machine-learned potential)

reaction, barrier, reaction energy (kJ/mol)
C=C(C)C(CO)=C(C)C -> CC1=C(CO)C(C)(C)C1 | 178 ± 2 | 13 ± 2
C=C(C)C(CO)=C(C)C -> CC(C)=C1COC1(C)C | 268 ± 2 | 14 ± 2
C=C(C)C(CO)=C(C)C -> C=C(C)C(=C)C(=C)C.O | 282 ± 2 | 36 ± 2
C=C(C)C(CO)=C(C)C -> C=C(C)C=C(C)C.C=O | 340 ± 8 | 74 ± 2
C=C1OCC2=NCCC1N2 -> C=C1NC2CCN1CC2=O | 161 ± 9 | -83 ± 3
C=C1OCC2=NCCC1N2 -> C=CC(=C)OCC(=N)N=C | 196 ± 3 | 40 ± 3
C=C1OCC2=NCCC1N2 -> C=C(O)C1CCN=C2CN21 | 308 ± 3 | 81 ± 3
C=C1OCC2=NCCC1N2 -> C=COCC1=NCCC=N1 | 315 ± 9 | -9 ± 3
C=C1OCC2=NCCC1N2 -> C=C1OC=C=NCCC1N | 353 ± 3 | 98 ± 3
NCC(=O)OC(=O)CCl -> NCC(=O)O.O=C=CCl | 165 ± 3 | 124 ± 3
NCC(=O)OC(=O)CCl -> NC=C=O.O=C(O)CCl | 171 ± 3 | 127 ± 3
NCC(=O)OC(=O)CCl -> NCC(=O)O/C(O)=C\Cl | 307 ± 3 | 69 ± 3
C#CCC(=O)OC(=O)CO -> C#CC=C=O.O=C(O)CO | 153 ± 2 | 90 ± 2
C#CCC(=O)OC(=O)CO -> C#CCC(=O)O.O=C=CO | 185 ± 2 | 159 ± 2
C#CCC(=O)OC(=O)CO -> C=C=CC(=O)CO.O=C=O | 188 ± 2 | -66 ± 2
NCC(=O)OC(=O)CC(=O)O -> C=C(O)OC(=O)CN.O=C=O | 138 ± 3 | 43 ± 3
NCC(=O)OC(=O)CC(=O)O -> NCC(=O)O.O=C=CC(=O)O | 144 ± 3 | 73 ± 3
NCC(=O)OC(=O)CC(=O)O -> NC=C=O.O=C(O)CC(=O)O | 169 ± 3 | 123 ± 3
NCC(=O)OC(=O)CC(=O)O -> NCC(=O)OC(=O)C=C(O)O | 272 ± 3 | 31 ± 3
NCC(=O)OC(=O)CC(=O)O -> CC(=O)OC(=O)CN.O=C=O | 306 ± 3 | -41 ± 3
O=C(CO)OC(=O)CC(F)F -> O=C(O)CO.O=C=CC(F)F | 179 ± 3 | 105 ± 3
O=C(CO)OC(=O)CC(F)F -> O=C(O)CC(F)F.O=C=CO | 184 ± 3 | 157 ± 3
O=C(CO)OC(=O)CC(F)F -> O=C(CC(F)F)OCO.[C-]#[O+] | 272 ± 3 | 16 ± 3
O=C(CO)OC(=O)CC(F)F -> O=C(CO)O/C(O)=C/C(F)F | 313 ± 3 | 67 ± 3
CC(=S)N1ON1C.COC(O)C=O -> CO[C@H](C=O)OS[C@@H](C)N1ON1C | 259 ± 4 | -6 ± 4
COCCC(=O)OC(=O)CCC#N -> COCCC1(O)N=C=CCC(=O)O1 | 273 ± 4 | 199 ± 4
CCO[Si](C)(CC)P(C)C=O -> CCO[Si](C)(CC)O/C=P/C | 105 ± 3 | -58 ± 3
CCO[Si](C)(CC)P(C)C=O -> CCO[SiH](C)CC.CP=C=O | 203 ± 3 | 109 ± 3
CCO[Si](C)(CC)P(C)C=O -> CCO[Si@](C)(CC)[C@H]1OP1C | 287 ± 9 | 33 ± 3
CCO[Si](C)(CC)P(C)C=O -> C=C.CC[Si](C)(O)P(C)C=O | 290 ± 3 | 64 ± 3
CCO[Si](C)(CC)P(C)C=O -> CCO[Si](C)(CC)PC.[C-]#[O+] | 292 ± 4 | 14 ± 3
CC(N)(S)CC(=O)N=O -> CC([NH3+])([S-])CC(=O)N=O | 122 ± 9 | 66 ± 9
CC(N)(S)CC(=O)N=O -> C=C(O)N=O.CC(N)=S | 151 ± 9 | 22 ± 9
CC(N)(S)CC(=O)N=O -> C.NC(=S)CC(=O)N=O | 357 ± 9 | 15 ± 9
C=C(CC(=S)SC)OCBr -> CSC(=S)CC1(Br)CCO1 | 280 ± 3 | -10 ± 3
C=C(CC(=S)SC)OCBr -> C=C1C[C@](S)(SC)[C@@H](Br)O1 | 294 ± 3 | -34 ± 3
C=C(CC(=S)SC)OCBr -> C=C=CC(=S)SC.OCBr | 300 ± 3 | 111 ± 3
C=C(CC(=S)SC)OCBr -> CSC(=S)/C=C(/C)OCBr | 307 ± 3 | 3 ± 3
C=C(CC(=S)SC)OCBr -> C#CCC(=S)SC.OCBr | 353 ± 3 | 133 ± 3
C=C(CC(=S)SC)OCBr -> C=C(CC=S)OCBr.C=S | 446 ± 3 | 166 ± 3
C=C[CH+]C(C)(C)C -> C=CC(C)[C+](C)C | 13 ± 1 | -18 ± 1
C=C[CH+]C(C)(C)C -> C=CCC[C+](C)C | 82 ± 1 | -4 ± 1
C=C[CH+]C(C)(C)C -> C[C+](C)C1(C)CC1 | 206 ± 1 | -44 ± 1